Easiest reactions found, calculated (gas phase, no zero-point energy; products apart; closed-shell steps only; machine-learned potential)

reaction, barrier, reaction energy (kJ/mol)
C=C/C=C(/C=O)S(C)(=O)=O>>CS1(=O)=C(C=O)C=CCO1,112 ± 3,83 ± 3
CC1(N)N=CCC1=O>>CC1([NH3+])N=CC=C1[O-],169 ± 2,86 ± 2
CC1(N)N=CCC1=O>>CC1([O-])CC=[N+]=C1N,197 ± 3,140 ± 2
CC1(N)N=CCC1=O>>C[C@@]12N=CC[C@]1(O)N2,256 ± 2,83 ± 2
CC1(N)N=CCC1=O>>C=C1N=CCC1=O.N,290 ± 2,63 ± 2
CC(O)(CN)C(=O)S>>CC(O)(CN)C(O)=S,136 ± 2,13 ± 2
CC(O)(CN)C(=O)S>>CC(=O)CN.S.[C-]#[O+],201 ± 2,86 ± 2
CC(O)(CN)C(=O)S>>C[C@@]1(O)CN[C@@]1(O)S,221 ± 2,90 ± 2
CC(O)(CN)C(=O)S>>C/C(=C/N)C(=O)S.O,314 ± 2,13 ± 2
CC(O)(CN)C(=O)S>>C/C=C/N.O.O=C=S,327 ± 2,33 ± 2
N/C=C/C(S)=C(\O)F>>NC/C=C(/S)C(=O)F,110 ± 2,-55 ± 2
N/C=C/C(S)=C(\O)F>>N[C@@H]1C=C(S)[C@@]1(O)F,152 ± 2,12 ± 2
N/C=C/C(S)=C(\O)F>>NC/C=C(\[S-])C(=[OH+])F,189 ± 2,135 ± 9
N/C=C/C(S)=C(\O)F>>F.N/C=C/C(S)=C=O,212 ± 2,37 ± 2
BP(N)C1NOC(=C)S1>>BP(N)/C=N\OC(C)=S,184 ± 3,-29 ± 3
C[C@@]1(N)CO[C@H]1N>>C/C(N)=C\N.C=O,189 ± 2,72 ± 2
C[C@@]1(N)CO[C@H]1N>>CC(N)(C=N)CO,206 ± 2,-34 ± 2
C[C@@]1(N)CO[C@H]1N>>C=C(C)N.NC=O,243 ± 2,-43 ± 2
C[C@@]1(N)CO[C@H]1N>>C=C1COC1N.N,330 ± 2,92 ± 2
C[C@@]1(N)CO[C@H]1N>>COC(N)C(C)=N,380 ± 2,-7 ± 2
O=C=C(Cl)C1CCS1>>O=C1SCCC=C1Cl,104 ± 2,-137 ± 2
O=C=C(Cl)C1CCS1>>C=C.O=C1SC=C1Cl,159 ± 2,67 ± 2
O=C=C(Cl)C1CCS1>>[O+]#C/C(Cl)=C\CC[S-],182 ± 9,163 ± 9
O=C=C(Cl)C1CCS1>>C=CC(Cl)=C=O.C=S,211 ± 9,117 ± 2
O=C=C(Cl)C1CCS1>>O=C1CCSC=C1Cl,251 ± 3,-132 ± 2
O=C=C(Cl)C1CCS1>>C=C.O=C=C(Cl)C=S,255 ± 9,91 ± 2
O=C=C(Cl)C1CCS1>>O=C1CS[C@@H]2C[C@]12Cl,329 ± 2,-71 ± 2
C=C/C=C(\COC)C(=O)OC(F)(F)F>>C/C=C\C(=C/OC)C(=O)OC(F)(F)F,153 ± 4,-17 ± 4
C=C/C=C(\COC)C(=O)OC(F)(F)F>>C=C=CC(=C)C(=O)OC(F)(F)F.CO,262 ± 4,128 ± 4
C=C/C=C(\COC)C(=O)OC(F)(F)F>>CO[C@@H]1CC=C[C@@H]1C(=O)OC(F)(F)F,313 ± 4,-58 ± 4